Calculated reaction path (gas phase, no zero-point energy; from a machine-learned potential, ±0.6 kcal/mol)

C=[O+]C.CCCC(=O)Cl → C=O.CCC/C(Cl)=[O+]/C (substitution at carbon)

Start (Å)
C -1.445 0.047 0.816
C -0.195 -0.285 0.082
O 0.248 0.108 -0.936
Cl 0.802 -1.565 1.005
C -2.300 1.073 0.083
C -3.565 1.373 0.872
H -1.146 0.394 1.808
H -1.976 -0.893 0.978
H -2.551 0.690 -0.905
H -1.721 1.983 -0.068
H -4.175 2.106 0.349
H -4.167 0.476 1.008
H -3.329 1.775 1.857
C 2.505 -2.027 -0.923
O 3.581 -1.486 -0.595
C 3.778 -0.060 -0.913
H 2.410 -3.080 -0.688
H 1.772 -1.491 -1.519
H 2.971 0.494 -0.445
H 4.742 0.186 -0.491
H 3.770 0.043 -1.993

Saddle point (Å), 50.4 kcal/mol above the start
C -1.029 0.101 1.086
C 0.353 -0.217 0.619
O 0.807 0.071 -0.463
Cl 1.345 -1.083 1.766
C -1.739 1.134 0.223
C -3.117 1.454 0.783
H -0.957 0.418 2.128
H -1.572 -0.851 1.109
H -1.819 0.765 -0.800
H -1.132 2.040 0.183
H -3.609 2.210 0.178
H -3.752 0.569 0.796
H -3.047 1.834 1.801
C 1.724 -2.555 -1.566
O 2.679 -1.854 -1.304
C 3.014 0.337 -0.928
H 1.877 -3.607 -1.826
H 0.703 -2.160 -1.552
H 2.633 1.083 -0.254
H 3.848 -0.266 -0.614
H 2.803 0.438 -1.981

Product (Å), -0.2 kcal/mol from the start
C -0.454 0.419 1.083
C 0.953 0.163 0.715
O 1.416 0.646 -0.343
Cl 1.920 -0.736 1.749
C -1.252 1.212 0.059
C -2.685 1.395 0.535
H -0.430 0.913 2.061
H -0.890 -0.567 1.268
H -1.231 0.683 -0.895
H -0.781 2.181 -0.101
H -3.263 1.949 -0.200
H -3.174 0.434 0.690
H -2.721 1.947 1.474
C 0.148 -3.043 -1.298
O 0.561 -2.020 -0.794
C 2.782 0.372 -0.804
H 0.789 -3.657 -1.941
H -0.877 -3.391 -1.129
H 3.479 0.713 -0.045
H 2.852 -0.696 -0.979
H 2.870 0.944 -1.718

Changing bonds at start, saddle and product (Å; atoms numbered as listed): O15–C16 1.47, 2.25, 3.26; O3–C16 3.53, 2.27, 1.47


C=CCO[C@@H]1C(=C)C[C@@]1(C)O → C=CCO/C=C(/C)CC(C)=O

Start (Å)
C 2.408 -0.876 2.412
C 2.459 -0.117 1.318
C 1.990 -0.571 -0.029
O 1.026 0.315 -0.583
C -0.205 0.294 0.110
C -1.036 -0.945 -0.199
C -1.228 -2.092 0.444
C -1.735 -0.233 -1.340
C -1.271 1.100 -0.688
C -0.810 2.227 -1.568
O -2.255 1.622 0.190
H 2.765 -0.519 3.366
H 2.011 -1.883 2.374
H 2.851 0.892 1.370
H 1.586 -1.586 0.032
H 2.813 -0.571 -0.742
H -0.084 0.577 1.157
H -1.956 -2.815 0.102
H -0.663 -2.330 1.335
H -2.808 -0.369 -1.457
H -1.230 -0.402 -2.292
H -0.429 3.043 -0.955
H -0.019 1.889 -2.232
H -1.649 2.595 -2.156
H -2.600 0.900 0.724

Saddle point (Å), 43.5 kcal/mol above the start
C 3.351 -0.848 1.794
C 2.911 -0.069 0.808
C 2.184 -0.591 -0.390
O 0.902 0.023 -0.563
C -0.007 -0.335 0.405
C -1.255 -0.886 0.079
C -2.200 -1.294 0.997
C -1.723 -0.325 -1.246
C -1.760 1.069 -0.699
C -1.011 2.218 -1.255
O -2.710 1.327 0.176
H 3.892 -0.445 2.636
H 3.185 -1.918 1.773
H 3.071 1.002 0.842
H 2.069 -1.676 -0.325
H 2.728 -0.349 -1.303
H 0.396 -0.424 1.409
H -3.131 -1.716 0.642
H -1.931 -1.461 2.031
H -2.697 -0.707 -1.552
H -0.991 -0.424 -2.040
H -1.035 3.049 -0.555
H 0.019 1.929 -1.463
H -1.470 2.540 -2.194
H -2.855 0.454 0.683

Product (Å), -22.5 kcal/mol from the start
C 3.491 -1.070 1.510
C 2.929 -0.301 0.579
C 2.214 -0.844 -0.617
O 0.894 -0.318 -0.742
C 0.025 -0.750 0.223
C -1.293 -0.573 0.107
C -2.231 -0.991 1.198
C -1.893 0.109 -1.096
C -2.148 1.562 -0.736
C -1.001 2.513 -0.955
O -3.203 1.918 -0.260
H 4.018 -0.645 2.352
H 3.442 -2.149 1.446
H 2.975 0.779 0.657
H 2.183 -1.937 -0.581
H 2.717 -0.543 -1.534
H 0.471 -1.220 1.091
H -2.937 -1.737 0.830
H -1.693 -1.414 2.045
H -2.850 -0.351 -1.344
H -1.212 0.041 -1.942
H -1.212 3.468 -0.484
H -0.076 2.082 -0.573
H -0.866 2.657 -2.028
H -2.817 -0.141 1.547

Bond lengths, start to saddle to product (Å; atoms in order): C5–C9 1.56, 2.50, 3.31; O11–H25 0.96, 1.02, 2.77; C7–H25 3.30, 1.89, 1.09


C=NC(C)(CN)OC(=C)C → CC(=O)CC/N=C(/C)CN ([3,3] sigmatropic shift)

Start (Å)
C 2.596 0.487 -0.930
N 1.463 -0.061 -1.064
C 0.700 -0.387 0.132
C 1.416 -1.445 0.949
C 0.394 0.881 0.929
N -0.313 0.553 2.158
O -0.534 -1.012 -0.246
C -1.408 -0.341 -1.085
C -1.185 -0.206 -2.390
C -2.661 0.102 -0.398
H 3.172 0.714 -1.820
H 3.047 0.745 0.033
H 1.634 -2.297 0.310
H 2.347 -1.045 1.349
H 0.789 -1.757 1.778
H 1.334 1.363 1.195
H -0.144 1.563 0.258
H -0.556 1.396 2.661
H -1.176 0.072 1.941
H -0.274 -0.562 -2.842
H -1.929 0.277 -3.006
H -2.455 0.906 0.312
H -3.095 -0.728 0.159
H -3.390 0.461 -1.120

Saddle point (Å), 20.4 kcal/mol above the start
C 1.101 0.818 -1.485
N 1.574 -0.225 -0.835
C 0.999 -0.568 0.343
C 1.439 -1.895 0.879
C 0.699 0.480 1.399
N -0.183 -0.038 2.432
O -0.700 -1.006 -0.176
C -1.192 -0.172 -1.033
C -0.667 -0.085 -2.308
C -2.190 0.840 -0.534
H 1.562 1.045 -2.439
H 0.584 1.655 -1.018
H 1.548 -2.591 0.054
H 2.407 -1.769 1.368
H 0.731 -2.269 1.610
H 1.662 0.721 1.857
H 0.336 1.395 0.924
H -0.386 0.677 3.116
H -1.054 -0.329 2.008
H -0.081 -0.900 -2.697
H -1.096 0.613 -3.015
H -1.693 1.598 0.076
H -2.928 0.346 0.094
H -2.700 1.339 -1.356

Product (Å), -23.9 kcal/mol from the start
C 0.759 0.610 -1.563
N 1.429 -0.492 -0.899
C 1.383 -0.650 0.366
C 2.076 -1.850 0.943
C 0.704 0.250 1.380
N -0.144 -0.542 2.267
O -1.769 -0.977 -0.324
C -1.599 0.057 -0.936
C -0.618 0.153 -2.077
C -2.337 1.319 -0.568
H 1.365 0.876 -2.427
H 0.654 1.513 -0.955
H 2.619 -2.364 0.156
H 2.761 -1.549 1.737
H 1.348 -2.520 1.394
H 1.492 0.703 1.986
H 0.174 1.066 0.883
H -0.514 0.042 3.003
H -0.933 -0.903 1.742
H -0.508 -0.827 -2.538
H -0.978 0.871 -2.814
H -1.681 2.188 -0.613
H -2.776 1.223 0.420
H -3.132 1.479 -1.298

Bond lengths, start to saddle to product (Å; atoms in order): C3–O7 1.43, 1.83, 3.24; C1–C9 4.11, 2.15, 1.54